Easiest reactions found, calculated (gas phase, no zero-point energy; relative to separate molecules; products apart, ions in contact; closed-shell steps only; from a machine-learned potential)

**CC/C=C/SC(=S)SNC=O**
  CC/C=C/SC(=S)S/N=C/O   reaction energy 10 ± 1 kcal/mol   Ea = 45 ± 1 kcal/mol
  CC/C=C/SC(=S)SOC=N   reaction energy 21 ± 1 kcal/mol   Ea = 57 ± 1 kcal/mol
  CCC1CSC(=S)SN1C=O   reaction energy -13 ± 1 kcal/mol   Ea = 72 ± 1 kcal/mol
  CC/C=C/SC(=S)S.N=C=O   reaction energy 2 ± 1 kcal/mol   Ea = 75 ± 2 kcal/mol


**CC(C)(C)[NH+]=C=NC[SiH3]**
  CC(C)C[NH+]=C=NC[SiH3]   reaction energy 6 ± 1 kcal/mol   Ea = 51 ± 1 kcal/mol
  C[SiH2]N=C=[NH+]C(C)(C)C   reaction energy -38 ± 1 kcal/mol   Ea = 66 ± 1 kcal/mol
  C.CC(C)=[NH+]C1=NC1[SiH3]   reaction energy 43 ± 1 kcal/mol   Ea = 101 ± 1 kcal/mol


**CCC(C)ON.NCOC=C=O**
  CC(CCC(=O)COCN)ON   reaction energy -35 ± 1 kcal/mol   Ea = 53 ± 1 kcal/mol
  CCC(C)ON/C(O)=C\OCN   reaction energy -24 ± 1 kcal/mol   Ea = 60 ± 1 kcal/mol
  CC(CC/C(O)=C/OCN)ON   reaction energy -26 ± 1 kcal/mol   Ea = 76 ± 1 kcal/mol


**C[C@@H](F)/C(S)=C/[C@H](N)O**
  CC(F)C(=S)/C=C/N.O   reaction energy 2 ± 1 kcal/mol   Ea = 25 ± 1 kcal/mol
  CC(F)/C(S)=C/C=O.N   reaction energy 7 ± 1 kcal/mol   Ea = 41 ± 1 kcal/mol
  C[C@@H](F)C(=S)C[C@H](N)O   reaction energy -4 ± 1 kcal/mol   Ea = 53 ± 1 kcal/mol


**C=C/N=N\C=C\CC**
  CCC1C=NN=CC1   reaction energy -29 ± 1 kcal/mol   Ea = 31 ± 1 kcal/mol
  C=C=N/N=C\CCC   reaction energy -3 ± 1 kcal/mol   Ea = 39 ± 1 kcal/mol


**C=CCCc1cccc(C(C)=O)c1**
  CC(=O)C1=C[C@@H]2C=C3CC[C@@H]2C[C@H]31   reaction energy 56 ± 1 kcal/mol   Ea = 73 ± 1 kcal/mol
  C=C1CCC2=CC1C=C(C(C)=O)C2   reaction energy 62 ± 1 kcal/mol   Ea = 104 ± 1 kcal/mol